Calculated relative energies of isomers, kJ/mol (gas phase, no zero-point energy; best shapes found; from a machine-learned potential, ±2 kJ/mol)

CCN(C)C(F)=S  0
CC/N=C(\F)SC  23
CCS/C(F)=N/C  26
CN1CCC1(F)S  87